Easiest reactions found, calculated (gas phase, electronic energies; reactants and products apart; closed-shell steps only)

**C[C@@H]1C[C@H]([C@@H](C)N)[C@](C)(Br)C1**
1. Br.CC1=C[C@H](C)C[C@@H]1[C@@H](C)N; reaction energy 0.84 ± 0.03 eV; activation energy 1.67 ± 0.03 eV
2. C=C[C@H]1C[C@@H](C)C[C@@]1(C)Br.N; reaction energy 0.66 ± 0.03 eV; activation energy 3.33 ± 0.03 eV
3. CC=N.C[C@@H]1CC[C@](C)(Br)C1; reaction energy 0.83 ± 0.03 eV; activation energy 4.48 ± 0.03 eV
4. C=CC[C@H]([C@@H](C)N)C(C)(C)Br; reaction energy 0.96 ± 0.03 eV; activation energy 4.74 ± 0.04 eV

**C#CCS/N=C(/C)C(C)P**
1. C=C=C[C@@](C)(N=S)[C@@H](C)P; reaction energy 0.86 ± 0.09 eV; activation energy 1.57 ± 0.03 eV
2. C=C=C[C@@](C)(N=S)[C@H](C)P; reaction energy 0.86 ± 0.09 eV; activation energy 1.72 ± 0.03 eV
3. C#CC=S.CC(=N)C(C)P; reaction energy 0.68 ± 0.03 eV; activation energy 2.18 ± 0.03 eV

**C=C(Cl)C(C)(O)CCC**
1. C#CC(C)(O)CCC.Cl; reaction energy 1.41 ± 0.03 eV; activation energy 2.87 ± 0.03 eV
2. C=C(Cl)/C(C)=C/CC.O; reaction energy 0.52 ± 0.03 eV; activation energy 3.10 ± 0.03 eV
3. C=C(Cl)C(=C)CCC.O; reaction energy 0.59 ± 0.03 eV; activation energy 3.21 ± 0.03 eV
4. C=C(Cl)C(C)=O.CCC; reaction energy 0.50 ± 0.03 eV; activation energy 3.74 ± 0.03 eV
5. C=CCl.CCCC(C)=O; reaction energy 0.56 ± 0.03 eV; activation energy 3.74 ± 0.03 eV
6. C.C=C(Cl)C(=O)CCC; reaction energy 0.39 ± 0.03 eV; activation energy 3.77 ± 0.03 eV

**OCCCCO[SiH3]**
1. CCCCO[SiH2]O; reaction energy -1.95 ± 0.02 eV; activation energy 3.04 ± 0.02 eV
2. C=CCCO[SiH3].O; reaction energy 0.57 ± 0.02 eV; activation energy 3.19 ± 0.02 eV
3. O=CCCCO.[SiH4]; reaction energy 1.77 ± 0.02 eV; activation energy 3.34 ± 0.02 eV
4. OCC1CC1.O[SiH3]; reaction energy 0.87 ± 0.02 eV; activation energy 3.90 ± 0.02 eV
5. C=O.CCCO[SiH3]; reaction energy 0.85 ± 0.02 eV; activation energy 4.05 ± 0.02 eV
6. CC(O)CCO[SiH3]; reaction energy -0.09 ± 0.02 eV; activation energy 4.35 ± 0.02 eV

**NNC1C=CC1.O[C@@]12CN[C@@H]1C2**
1. NN[C@H]1C[C@H](N2C[C@@]3(O)C[C@@H]23)C1; reaction energy -1.08 ± 0.04 eV; activation energy 1.90 ± 0.04 eV
2. NN[C@H]1CC[C@H]1N1C[C@@]2(O)C[C@@H]12; reaction energy -1.07 ± 0.04 eV; activation energy 2.03 ± 0.04 eV
3. NNC1C=CC1.O=C1CCNC1; reaction energy -1.93 ± 0.04 eV; activation energy 2.67 ± 0.05 eV

**CN1CC(=O)C1Cl**
1. C=[N+](C)/C=C(/[O-])Cl; reaction energy 0.37 ± 0.02 eV; activation energy 1.76 ± 0.02 eV
2. C/N=C\Cl.C=C=O; reaction energy 0.47 ± 0.02 eV; activation energy 2.22 ± 0.09 eV
3. C=NC.O=C=CCl; reaction energy 1.19 ± 0.02 eV; activation energy 2.35 ± 0.02 eV
4. C/N=C/Cl.C=C=O; reaction energy 0.57 ± 0.02 eV; activation energy 2.59 ± 0.09 eV

**C=C(C)[C@@]1(C)C[C@@H]1CS**
1. C=C(C)C(C)(C)C1CS1; reaction energy -0.37 ± 0.03 eV; activation energy 2.51 ± 0.03 eV
2. CC1=C(C)C(CS)CC1; reaction energy -1.13 ± 0.03 eV; activation energy 2.52 ± 0.09 eV
3. C=C(C)/C(C)=C(\C)CS; reaction energy -0.34 ± 0.03 eV; activation energy 3.01 ± 0.03 eV
4. C=C(C)C1(C)CC1.C=S; reaction energy 1.18 ± 0.03 eV; activation energy 3.51 ± 0.03 eV

**CC(N)(N)CO.CCC1(F)NO1**
1. CC(N)(N)C=O.CCC(N)(O)F; reaction energy -2.36 ± 0.04 eV; activation energy 1.83 ± 0.09 eV

**C/C(=C/F)C1=C(O)C1**
1. CC1=C=C(O)CC1F; reaction energy -0.16 ± 0.02 eV; activation energy 2.03 ± 0.03 eV
2. CC(=C=O)/C(C)=C\F; reaction energy -1.64 ± 0.02 eV; activation energy 2.52 ± 0.03 eV
3. C/C(CF)=C1C=C/1O; reaction energy 0.25 ± 0.02 eV; activation energy 2.71 ± 0.02 eV
4. C/C(=C/F)C1CC1=O; reaction energy -0.71 ± 0.02 eV; activation energy 2.95 ± 0.02 eV

**CCCOC1OC1(C)C**
1. CCCOC(C)C(C)=O; reaction energy -0.69 ± 0.02 eV; activation energy 2.37 ± 0.02 eV
2. CCCO[C]C(C)(C)O; reaction energy 1.46 ± 0.02 eV; activation energy 2.43 ± 0.02 eV
3. C=C(C)C(O)OCCC; reaction energy -0.36 ± 0.02 eV; activation energy 2.44 ± 0.02 eV
4. CCCOC(=O)C(C)C; reaction energy -1.60 ± 0.02 eV; activation energy 2.45 ± 0.09 eV
5. C=CC.CC1(C)OC1O; reaction energy 0.70 ± 0.02 eV; activation energy 3.10 ± 0.02 eV
6. CCCOC(C)(C)C=O; reaction energy -0.55 ± 0.02 eV; activation energy 3.21 ± 0.02 eV
7. C[C@@H]1CO[C@H]1C(C)(C)O; reaction energy -0.36 ± 0.02 eV; activation energy 3.37 ± 0.02 eV

**BNC(=C=C(F)C#C)OC**
1. COC1=CC(F)=C=CBN1; reaction energy -1.70 ± 0.03 eV; activation energy 1.48 ± 0.03 eV
2. BNC#CC(F)C#C.C=O; reaction energy 1.08 ± 0.03 eV; activation energy 2.68 ± 0.03 eV
3. BNC#CC(F)=C=COC; reaction energy 0.27 ± 0.03 eV; activation energy 3.23 ± 0.03 eV

**CN(C)[C@@]12CC[C@@H]1C2**
1. CN(C)C1C=CCC1; reaction energy -1.12 ± 0.02 eV; activation energy 2.14 ± 0.09 eV
2. CN(C)C1=CCCC1; reaction energy -1.39 ± 0.02 eV; activation energy 2.29 ± 0.03 eV
3. C=CCC(=C)N(C)C; reaction energy -0.56 ± 0.02 eV; activation energy 2.62 ± 0.09 eV
4. CN(C)C1(C)C=CC1; reaction energy -0.11 ± 0.02 eV; activation energy 3.49 ± 0.02 eV